Computed activation energies (electronic energies, gas phase; closed-shell steps only)

reactant: CO/C=C/[CH:1]=N/[CH:2]1C[O:3]1
product: CO/C=C/[CH:1]1N=[CH:2]C[O:3]1
bonds: broken C2–O3; formed C1–O3
barrier: 37.3 ± 0.6 kcal/mol

reactant: CO/C=C/C=N/[CH:1]1[CH2:2][O:3]1
product: CO/C=C/C=N/[C:1]([CH3:2])=[O:3]
bonds: broken C1–H4, C2–O3; formed C2–H4
barrier: 67.2 ± 2.1 kcal/mol

reactant: CNC(=[CH2:1])[C:2](=O)[S:3]C
product: CNC([CH2:1][S:3]C)=[C:2]=O
bonds: broken C2–S3; formed C1–S3
barrier: 57.2 ± 0.6 kcal/mol

reactant: CS[C:3](C(=[CH2:1])[NH:2]C)=[O:4]
product: CS[C:3]1([OH:4])/C(=[N:2]/C)[CH2:1]1
bonds: broken N2–H5; formed C1–C3, O4–H5
barrier: 60.6 ± 0.6 kcal/mol

reactant: C=C([NH:1]C)[C:2](SC)=[O:3]
product: C=C1[N:1](C)[C:2]1(SC)[OH:3]
bonds: broken N1–H4; formed N1–C2, O3–H4
barrier: 61.9 ± 0.6 kcal/mol

reactant: CNC(=[CH2:1])[C:2](=O)[S:3][CH3:4]
product: CNC([CH3:1])=[C:2]=O.[S:3]=[CH2:4]
bonds: broken C2–S3, C4–H5; formed C1–H5
barrier: 62.4 ± 0.6 kcal/mol

reactant: CSC(=O)C(=[CH2:1])[NH:2]C
product: CSC(=O)/C([CH3:1])=[N:2]\C
bonds: broken N2–H3; formed C1–H3
barrier: 67.7 ± 0.6 kcal/mol

reactant: CNC(C(SC)=[O:2])=[CH2:1]
product: CNC1=C(SC)[O:2][CH2:1]1
bonds: formed C1–O2
barrier: 68.6 ± 0.6 kcal/mol

reactant: C1C[C@@:2]2([SH:1])CC[C@H:3]2N1
product: C1C[C:2](=[S:1])CC[CH2:3]N1
bonds: broken S1–H4, C2–C3; formed C3–H4
barrier: 61.4 ± 0.6 kcal/mol

reactant: S[C@@:1]12CCN[C@@H:2]1[CH2:3][CH2:4]2
product: S[C:1]1=[CH:2]NCC1.[CH2:3]=[CH2:4]
bonds: broken C1–C4, C2–C3
barrier: 63.2 ± 2.1 kcal/mol

reactant: C1C[C@:2]2([SH:1])[C@@H](C[CH2:3]2)N1
product: C1C[C:2](=[S:1])C(C[CH3:3])N1
bonds: broken S1–H4, C2–C3; formed C3–H4
barrier: 65.0 ± 0.6 kcal/mol

reactant: S[C@]12CC[C@H]1[NH:2]C[CH2:1]2
product: S[C@]12CC[C@H]1[NH2+:2]C[CH-:1]2
bonds: broken C1–H3; formed N2–H3
barrier: 75.0 ± 0.6 kcal/mol

reactant: C1C[C@@:2]2([SH:1])[C@@H]1NC[CH2:3]2
product: C1C[C:2]2=[CH:3]CNC12.[SH2:1]
bonds: broken S1–C2, C3–H4; formed S1–H4
barrier: 76.4 ± 0.6 kcal/mol

reactant: C1C[C@:2]2([SH:1])[C@@H](C[CH2:3]2)N1
product: C1C[C:2]2=[CH:3]CC2N1.[SH2:1]
bonds: broken S1–C2, C3–H4; formed S1–H4
barrier: 81.0 ± 2.1 kcal/mol